Loss of carbon dioxide: 15 computed examples (gas phase, electronic energies; products apart; closed-shell steps only)

(reaction energy, barrier; kcal/mol)
- COC(=O)C(C(=O)O)C(=O)O → CO/C(O)=C/C(=O)O.O=C=O: -2.6 ± 0.4, 28.6 ± 0.4
- O=C(O)C(C(=O)O)c1cccs1 → O=C(O)/C=C1\CC=CS1.O=C=O: 3.2 ± 0.8, 42.1 ± 0.8
- O=C(O)C(C(=O)O)c1ccco1 → O=C(O)/C=C1/CC=CO1.O=C=O: 4.2 ± 0.5, 42.9 ± 0.5
- CC#CC(C(=O)O)C(=O)O → CC=C=CC(=O)O.O=C=O: -11.2 ± 0.4, 40.4 ± 0.4
- COCC(C(=O)O)C(=O)O → COCC=C(O)O.O=C=O: 13.0 ± 0.4, 30.7 ± 0.4
- O=C(O)C(C(=O)O)c1ccco1 → O=C=O.OC(O)=Cc1ccco1: 8.6 ± 0.5, 29.4 ± 0.5
- CC(C)C(=S)OC=O → CC(C)C=S.O=C=O: -13.7 ± 0.6, 56.8 ± 0.6
- CC(C)C(C(=O)O)C(=O)O → CC(C)C=C(O)O.O=C=O: 19.0 ± 0.4, 33.3 ± 0.4
- O=C(O)C(C(=O)O)c1cccs1 → O=C(O)Cc1cccs1.O=C=O: -9.1 ± 0.8, 74.0 ± 0.8
- C=CCC(C(=O)O)C(=O)O → C=CCC=C(O)O.O=C=O: 16.6 ± 0.4, 35.0 ± 0.4
- C=CC(C(=O)O)C(=O)O → C/C=C\C(=O)O.O=C=O: -11.6 ± 0.4, 41.4 ± 0.4
- O=C(O)C(C(=O)O)C(=O)O → O=C(O)C=C(O)O.O=C=O: -4.8 ± 0.4, 27.7 ± 0.4
- O=C(O)C(OC(F)(F)F)C(=O)O → O=C=O.OC(O)=COC(F)(F)F: 14.4 ± 0.8, 30.0 ± 0.8
- O=C(O)C(S)C(=O)O → O=C=O.[O-]/C(O)=C\[SH2+]: 36.1 ± 0.6, 43.3 ± 0.6
- COCC(C(=O)O)C(=O)O → COCCC(=O)O.O=C=O: -8.9 ± 0.4, 75.2 ± 0.4